Computed reactions, easiest found (gas phase, electronic energies; relative to separate molecules; products apart, ions in contact; from a machine-learned potential)

**C/C=C(/S)C#N.NNCCOF**

| product | barrier (kcal/mol) | reaction energy (kcal/mol) |
|---|---|---|
| CC(F)C(=[SH+])C#N.NNCC[O-] | 15 ± 1 | -14 ± 2 |

**C=C(N)/C=N/N.COC(C)(C)O**

| product | barrier (kcal/mol) | reaction energy (kcal/mol) |
|---|---|---|
| C=C(N)/C=N/N.CC(C)=O.CO | 38 ± 1 | 11 ± 1 |

**F[SiH2]C1=C=CCCC1**

| product | barrier (kcal/mol) | reaction energy (kcal/mol) |
|---|---|---|
| F/[SiH]=C1\C=CCCC1 | 38 ± 1 | -16 ± 1 |
| C=C.C=CC#C[SiH2]F | 42 ± 1 | 12 ± 1 |
| C=CCC=C=C[SiH2]F | 54 ± 1 | -7 ± 1 |